Lowest calculated barriers found (gas phase, electronic energies; products apart)

{"reactant": "CC#CC(=S)C(O)NC", "reactions_kcal_mol": [{"product": "C=N.CC#C/C(S)=C/O", "barrier": 39.8, "reaction_energy": 22.1, "error": 0.6}, {"product": "CC#CC(=S)C=O.CN", "barrier": 40.1, "reaction_energy": 16.8, "error": 0.6, "type": "loss of methylamine"}, {"product": "CC=C=C=S.CNC=O", "barrier": 40.4, "reaction_energy": 2.2, "error": 0.6}, {"product": "C/N=C\\O.CC=C=C=S", "barrier": 44.9, "reaction_energy": 17.2, "error": 0.7}, {"product": "CC#CC(=S)/C=N\\C.O", "barrier": 58.1, "reaction_energy": 15.9, "error": 0.7, "type": "loss of water"}, {"product": "CN[C@@H]1O[C@@H](C)C2=C1S2", "barrier": 79.4, "reaction_energy": 35.8, "error": 0.7}]}

{"reactant": "C=C(S)C(=O)OC", "reactions_kcal_mol": [{"product": "C=C1SC1=O.CO", "barrier": 47.5, "reaction_energy": 45.9, "error": 0.5, "type": "loss of methanol"}, {"product": "COC1(O)CC1=S", "barrier": 57.1, "reaction_energy": 48.3, "error": 0.5}, {"product": "CO/C(O)=C1\\CS1", "barrier": 57.2, "reaction_energy": 35.8, "error": 2.1}, {"product": "COC(=O)C(C)=S", "barrier": 61.0, "reaction_energy": 1.0, "error": 0.5, "type": "[1,3] hydrogen shift"}, {"product": "COC1=C(S)CO1", "barrier": 63.3, "reaction_energy": 42.3, "error": 0.5, "type": "ring closure (ring of 4)"}, {"product": "C=O.CC(S)=C=O", "barrier": 69.4, "reaction_energy": 35.5, "error": 0.5, "type": "loss of formaldehyde"}, {"product": "C#CC(=O)OC.S", "barrier": 96.0, "reaction_energy": 40.6, "error": 0.6, "type": "loss of hydrogen sulfide"}, {"product": "C=[O+][C-](O)C(=C)S", "barrier": 97.0, "reaction_energy": 69.0, "error": 2.1, "type": "[1,4] hydrogen shift"}]}

{"reactant": "CCCPC1CON1", "reactions_kcal_mol": [{"product": "C=O.CCCPC=N", "barrier": 34.5, "reaction_energy": -27.4, "error": 2.1, "type": "retro-[2+2] cycloaddition"}, {"product": "CCC/P=C/CON", "barrier": 47.6, "reaction_energy": -7.5, "error": 0.6}]}